[R]C(C)=N with 1,3-butadiene (addition): computed barriers for 6 substituents R (electronic energies, gas phase; relative to separate molecules; lowest routes found)

R = dihydroxyboryl: C=CC=C.CC(=N)B(O)O → C=C=CCC(C)(N)B(O)O

barrier, kcal/mol
C=CC=C.CC=N → C=C=CCC(C)N: 46.7 ± 0.5
C=CC=C.CC(=N)CCl → C=C=CCC(C)(N)CCl: 47.3 ± 0.6
C=CC=C.CC(=N)CC#N → C=C=CCC(C)(N)CC#N: 48.5 ± 0.7
C=CC=C.CC(=N)B(O)O → C=C=CCC(C)(N)B(O)O: 42.1 ± 0.7
C=CC=C.CC(=N)C(F)F → C=C=CCC(C)(N)C(F)F: 43.8 ± 0.7
C=CC=C.CC(=N)Cc1ccccc1 → C=C=CCC(C)(N)Cc1ccccc1: 49.2 ± 1.0